Computed activation energies (gas phase, no zero-point energy; closed-shell steps only)

reaction, barrier (kcal/mol)
CCCOC(F)(F)F >> C=CC.OC(F)(F)F  63 ± 1
CCCOC(F)(F)F >> C=CC.F.O=C(F)F  67 ± 1
CCCOC(F)(F)F >> CCCF.O=C(F)F  70 ± 1
CCCOC(F)(F)F >> C1CC1.OC(F)(F)F  78 ± 1
CCCOC(F)(F)F >> C=C.COC(F)(F)F  94 ± 2
CCCOC(F)(F)F >> F.FC1(F)CCCO1  106 ± 1
CCCOC(F)(F)F >> CCC=O.FC(F)F  110 ± 2
CCCOC(F)(F)F >> C/C=C\OC(F)(F)F.[H][H]  114 ± 1
NCCCCC1CC1 >> C=CCCC1CC1.N  75 ± 1
NCCCCC1CC1 >> C=CCC1CC1.CN  84 ± 2
CCCCCl >> C=CCC.Cl  60 ± 1
CCCCCl >> C1CCC1.Cl  89 ± 1
CCCCCl >> C=CC.CCl  93 ± 2
CCCCCl >> C=C.CCCl  95 ± 2
CCCCCl >> CC/C=C\Cl.[H][H]  115 ± 1
COCCCP(=O)(OC)OC >> COCCC=P(O)(OC)OC  68 ± 1
COCCCP(=O)(OC)OC >> COC1CCP1(O)(OC)OC  76 ± 1
COCCCP(=O)(OC)OC >> C=COC.C=P(O)(OC)OC  89 ± 1
COCCCP(=O)(OC)OC >> C=O.COCCC[PH](=O)OC  101 ± 1
COCCCP(=O)(OC)OC >> C=P(OC)(OC)OCCOC  102 ± 1
COCCCP(=O)(OC)OC >> CCCCOP(=O)(OC)OC  119 ± 1